Isomers, calculated energies in kJ/mol (electronic energies, gas phase; best shapes found; machine-learned potential)

isomer,energy
N#CC1(Cl)C2CC[B-]21C#[O+],0
N#COC1=C(Cl)CC2CB12,176 ± 3
N#C/[O+]=C1/[B-]23CCC2C13Cl,194 ± 3
N#COC1=BCCC=C1Cl,219 ± 3

isomer,energy
O[Si]1(OS)CCCOC1,0
O[Si@H]1CCCO[C@H]1OS,161 ± 3
O=C[SiH](O)CCCOS,177 ± 3
C=CC[Si@H](O)[C@@H](O)OS,191 ± 3
CCCOC(OS)[SiH]=O,323 ± 3

isomer,energy
CC1=C(Cl)C=C(N)CC1,0
CC1=C(Cl)CC(N)C=C1,26 ± 3
CC1=C(Cl)C=CCC1N,27 ± 3
CC1=CCC(N)C=C1Cl,31 ± 3
CC1=C(Cl)C[C@]2(N)C[C@H]12,66 ± 3
CC1=C(Cl)[C@H]2[C@H](N)[C@H]2C1,72 ± 3
CC1=CC[C@H]2N[C@H]2[C@@H]1Cl,76 ± 3
C/C=C(C)\C(Cl)=C/C=N,89 ± 3
C[C@]12C=C[C@@H](N)[C@H]1[C@@H]2Cl,92 ± 3
C=C(Cl)/C(C)=C\CC=N,110 ± 3

isomer,energy
C=C1[C@H](C)C/C(=N\C)[C@@H]1N,0
C=CC(=C)C(N)C(=C)NC,77 ± 3
C=C(NC)C1(N)C/C1=C/C,142 ± 3

isomer,energy
C[C@H]1C[C@H]2O[C@@H]1C[C@@H]2C,0
CCCC/C(C)=C\C=O,50 ± 2
CCC[C@H]1OC=C[C@@H]1C,51 ± 2
CCCC(C)/C=C\C=O,60 ± 2
CCC/C=C(/C)CC=O,62 ± 2

isomer,energy
C=N/C(=N\C(N)O)OC,0
C=N/C(=N/C(N)O)OC,12 ± 3
CN/C(=N\NC=O)OC,17 ± 3
C/N=C(\NNC=O)OC,20 ± 3
C/N=C(/OC)N(N)C=O,29 ± 3
C/N=C(/OC)N1NC1O,140 ± 3

isomer,energy
C/C(P)=C/O,0
OCC1CP1,16 ± 2
CC(=P)CO,23 ± 2
C=C(P)CO,32 ± 2
OC1(P)CC1,59 ± 2
CC1(P)CO1,74 ± 2

isomer,energy
F[C@H]1C[C@H]2CC[C@@H]1O2,0
F[C@]12CC[C@H](C1)OC2,12 ± 2
OCC1(F)CC=CC1,16 ± 2
OCC1(F)C=CCC1,17 ± 2
CCC1(F)C=COC1,37 ± 2
C[C@@]1(F)C[C@H]2O[C@H]2C1,48 ± 2

isomer,energy
COC(C)C1=NC2[SH+][BH-]2C1,0
COC(C)C1=[NH+]C(=S)[BH2-]C1,49 ± 3
COC(C)C1=NC(=[SH+])[BH2-]C1,82 ± 3

isomer,energy
O=C(F)OC1=C2CB2CN1,0
O=C(OF)C1=C2CB2CN1,362 ± 3
C=C1[B+]CN/C1=C(\[O-])OF,386 ± 9